Computed reactions, easiest found (gas phase, electronic energies; reactants and products apart; machine-learned potential)

reaction, barrier, reaction energy (kcal/mol)
C[C@@H](N)[C@@](C)(O)Cl -> CC(=O)C(C)N.Cl | 38.1 ± 0.5 | 13.2 ± 0.5
C[C@@H](N)[C@@](C)(O)Cl -> C=C(O)C(C)N.Cl | 43.8 ± 0.5 | 22.4 ± 0.5
C[C@@H](N)[C@@](C)(O)Cl -> C=C(Cl)C(C)N.O | 80.1 ± 0.5 | 23.0 ± 0.5
C[C@@H](N)[C@@](C)(O)Cl -> C/C(N)=C(\C)Cl.O | 85.3 ± 0.5 | 15.7 ± 0.5
C=C(C)C1=CC1(C)OC -> C=C(C)C1=C(C)C1.C=O | 43.2 ± 0.4 | 11.0 ± 0.4
C=C(C)C1=CC1(C)OC -> C=C(C)C1C=C1C.C=O | 47.5 ± 0.4 | 16.0 ± 0.4
C=C(C)C1=CC1(C)OC -> COC/C(C)=C1C=C/1C | 66.2 ± 0.4 | 10.1 ± 0.4
CC[C@@](C)(Cl)[C@@H]1C[C@H]1C -> C=C(CC)[C@@H]1C[C@H]1C.Cl | 43.1 ± 0.6 | 20.8 ± 0.6
C=CN(O)/C(C)=C/CN -> CC(=C\CN)/N=C/CO | 50.0 ± 2.1 | -37.9 ± 0.6
C=CN(O)/C(C)=C/CN -> CC1=N[C@@H](O)C[C@H]1CN | 58.6 ± 2.2 | -63.0 ± 0.6
C=CN(O)/C(C)=C/CN -> C/C=N\O.C=C=CCN | 63.5 ± 0.7 | 19.5 ± 0.6
C=CN(O)/C(C)=C/CN -> C/C=N\O.CC#CCN | 67.0 ± 0.7 | 17.0 ± 0.6
N#CC1(Br)OC2=C1C2 -> C=C1[C]OC1(Br)C#N | 3.7 ± 0.6 | -33.0 ± 0.6
N#CC1(Br)OC2=C1C2 -> N#C/C(Br)=C1\CC1=O | 11.7 ± 0.7 | -70.5 ± 0.6
N#CC1(Br)OC2=C1C2 -> N#C/C(Br)=C1/CC1=O | 13.0 ± 0.7 | -70.8 ± 0.6
CNC1=P2(C)OC12.O=C1CN1[SiH3] -> C/N=C1/[C@@H]([C@]2(O)CN2[SiH3])OP1C | 16.8 ± 0.8 | -28.2 ± 0.8
CC#C/N=C(\C)OCCO -> CC#CNC1(C)OCCO1 | 46.7 ± 0.7 | 0.1 ± 0.7
CC#C/N=C(\C)OCCO -> C=C(N=C=CC)OCCO | 56.7 ± 0.7 | 8.2 ± 0.7
CC#C/N=C(\C)OCCO -> C=CO/C(C)=N/C#CC.O | 76.8 ± 0.7 | 13.6 ± 0.7
CC#C/N=C(\C)OCCO -> CC#CN1CC1OCCO | 85.3 ± 2.1 | 34.3 ± 0.7
CC(=O)CC(C)(O)CNO -> C=C(C)O.CC(=O)CNO | 39.2 ± 0.7 | 26.2 ± 0.7
CC(=O)CC(C)(O)CNO -> CC(=O)CC(C)(O)C=N.O | 64.7 ± 0.7 | -24.3 ± 0.7
CC(=O)CC(C)(O)CNO -> CC(=O)/C=C(/C)CNO.O | 68.0 ± 0.7 | 17.9 ± 0.7
CC(=O)CC(C)(O)CNO -> C=C(CNO)CC(C)=O.O | 72.0 ± 0.7 | 21.4 ± 0.7
CC(=O)CC(C)(O)CNO -> C/C(O)=C/C(C)(O)CNO | 74.0 ± 0.7 | 12.8 ± 0.7
CC(=O)CC(C)(O)CNO -> CC(=O)CNO.CC(C)=O | 87.8 ± 0.7 | 15.2 ± 0.7
C=C=CCSC.NC(=O)C(=O)O -> C=CC(CSC)OC(=O)C(N)=O | 38.7 ± 0.8 | -21.5 ± 0.8
C=C=CCSC.NC(=O)C(=O)O -> C#CC(CSC)C(O)(O)C(N)=O | 42.1 ± 0.9 | 1.2 ± 0.8
C=C=CCSC.NC(=O)C(=O)O -> C=C(/C=C/SC)C(O)(O)C(N)=O | 44.5 ± 0.8 | -15.5 ± 0.9
C=C=CCSC.NC(=O)C(=O)O -> CSCC#CCOC(O)C(N)=O | 61.5 ± 0.9 | 12.0 ± 0.9
N/C(CCF)=C1\CS1 -> C=C1SC1(N)CCF | 25.8 ± 2.1 | -1.2 ± 0.6
N/C(CCF)=C1\CS1 -> N/C(=C\C=S)CCF | 64.7 ± 0.6 | -22.2 ± 0.6
N/C(CCF)=C1\CS1 -> NC1=C(CS)C1CF | 82.7 ± 2.1 | 23.8 ± 0.6
CCC(=O)C(C)NC#N -> CC[C@@]1(O)[C@H](C)N1C#N | 48.0 ± 0.6 | 21.4 ± 0.6
CCC(=O)C(C)NC#N -> C=CC(=O)CC.N=C=N | 54.2 ± 0.6 | 23.8 ± 0.6
CCC(=O)C(C)NC#N -> CCC(=O)C1CN[C]N1 | 76.1 ± 0.7 | 20.9 ± 0.6
CCC(=O)C(C)NC#N -> C=CC(=O)CC.N#CN | 81.2 ± 0.6 | 20.4 ± 0.6
CCC(=O)C(C)NC#N -> C/C=N\C#N.CCC=O | 105.9 ± 0.6 | 25.7 ± 0.6
C=C1CC[C@@H]2N1[C@]2(N)O -> C=C1CCC(C(=N)O)N1 | 24.0 ± 0.6 | -26.3 ± 0.6